Loss of methanol, calculated (gas phase, electronic energies; products apart; closed-shell steps only)

barrier, reaction energy in kJ/mol
COC(O)(CF)SC(=N)F>>CO.N=C(F)SC(=O)CF  199 ± 3  +66 ± 3
COC(C)(N)OCN>>CC(=N)OCN.CO  202 ± 2  +28 ± 2
CO/C(N)=N\CC(C)=O>>CC(=O)CN=C=N.CO  236 ± 3  +90 ± 3
C=C[C@@H](N)[C@](C)(O)OC>>C=C/C(N)=C(\C)O.CO  245 ± 3  +49 ± 3
COC/C(NN)=C(\CO)CCl>>C=C(NN)/C(=C/O)CCl.CO  320 ± 9  +42 ± 3
CB[C@@]1(C)C[C@@H]1OC>>CBC1(C)C=C1.CO  339 ± 3  +189 ± 2